[2,3] sigmatropic shift, calculated (electronic energies, gas phase; from a machine-learned potential)

barrier, reaction energy in eV
CSBC(=O)CC=C=O>>C=CC(=O)[BH-](C#[O+])SC  1.32 ± 0.03  -0.28 ± 0.03
CSC1=CC1[N+](=O)[O-]>>CSC1=CC1ON=O  1.44 ± 0.03  +0.15 ± 0.02
CSC1=CC1[N+](=O)[O-]>>CSC1(ON=O)C=C1  1.48 ± 0.03  +0.41 ± 0.02
CS(=O)C1C=C1>>CSOC1C=C1  0.95 ± 0.02  +0.04 ± 0.02
O=[N+]([O-])C1C=C1c1ccccc1>>O=NOC1(c2ccccc2)C=C1  1.55 ± 0.04  +0.39 ± 0.04
CS(=O)C1C=C1C(=O)O>>CSOC1C=C1C(=O)O  1.03 ± 0.03  +0.16 ± 0.03
O=[N+]([O-])C1C=C1c1ccccc1>>O=NOC1C=C1c1ccccc1  1.50 ± 0.04  +0.16 ± 0.04
CC(=O)C1=CC1[N+](=O)[O-]>>CC(=O)C1(ON=O)C=C1  1.45 ± 0.03  +0.09 ± 0.03
CC(=O)C1=CC1[N+](=O)[O-]>>CC(=O)C1=CC1ON=O  1.51 ± 0.03  +0.16 ± 0.03
O=[N+]([O-])C1C=C1F>>O=NOC1(F)C=C1  1.40 ± 0.02  -0.38 ± 0.02
O=[N+]([O-])C1C=C1[SiH3]>>O=NOC1C=C1[SiH3]  1.53 ± 0.02  +0.17 ± 0.02
CCC1=CC1[N+](=O)[O-]>>CCC1=CC1ON=O  1.47 ± 0.03  +0.20 ± 0.02